Calculated reactions, lowest barriers found (gas phase, electronic energies; products apart)

Start: CC1CC(=S)P1

| product | reaction energy (kJ/mol) | barrier (kJ/mol) |
|---|---|---|
| C[C@@H]1C[C@@H]2SP12 | -78 ± 2 | 153 ± 9 |
| CC1CC(S)=P1 | -10 ± 2 | 202 ± 2 |
| C=C1S[PH]1=CC | 122 ± 2 | 207 ± 9 |
| CC1C=C(S)P1 | 11 ± 2 | 235 ± 2 |
| C.S=C1CC=P1 | 80 ± 2 | 383 ± 9 |